Calculated reactions, lowest barriers found (gas phase, electronic energies; reactants and products apart; from a machine-learned potential, ±3 kJ/mol)

**CC(=S)COC1(OS)CSO1**
- CC(=S)CO/C(CSO)=[O+]/[S-]: barrier 107 kJ/mol, energy change 23 kJ/mol
- CC(=S)CO/C(C[SH]=O)=[O+]/[S-]: barrier 139 kJ/mol, energy change 79 kJ/mol
- CC(=S)COC1(OS)CS1=O: barrier 140 kJ/mol, energy change 41 kJ/mol
- C=S.CC(=S)COC(=O)OS: barrier 185 kJ/mol, energy change -56 kJ/mol


**O/C=N/C(O)Br.O=CC(=O)CO**
- O=CN([C@H](O)Br)[C@H](O)C(=O)CO: barrier -12 kJ/mol, energy change -115 kJ/mol
- O=CN([C@@H](O)Br)[C@H](O)C(=O)CO: barrier 0 kJ/mol, energy change -109 kJ/mol
- O=C(CO)[C@H](O)O[C@@H](Br)/N=C/O: barrier 168 kJ/mol, energy change -67 kJ/mol
- C=O.O=C(Br)CO.O=C/N=C/O: barrier 244 kJ/mol, energy change 35 kJ/mol


**CC1=CNCC(N)(Cl)S1**
- CC1=CNCC(=N)S1.Cl: barrier 65 kJ/mol, energy change 48 kJ/mol
- CC(=S)CNCC(=N)Cl: barrier 203 kJ/mol, energy change 64 kJ/mol
- C/C(S)=C/NCC(=N)Cl: barrier 217 kJ/mol, energy change 53 kJ/mol
- C=C(N)Cl.CC(=S)C=N: barrier 247 kJ/mol, energy change 137 kJ/mol
- C[C@H]1[C]NC[C@@](N)(Cl)S1: barrier 251 kJ/mol, energy change 145 kJ/mol


**CCO/C(=N/C#N)NC#N**
- CCO/C(N=C=N)=N\C#N: barrier 149 kJ/mol, energy change 36 kJ/mol
- CC[OH+]/C(N=C=[N-])=N/C#N: barrier 235 kJ/mol, energy change 191 kJ/mol
- CCOC(=N)N=C=NC#N: barrier 283 kJ/mol, energy change 60 kJ/mol
- CCO/C(N=C=N)=N/C#N: barrier 365 kJ/mol, energy change 20 kJ/mol


**C=N/C=C1/CO1.CC1OC(=O)P1**
- C/N=C\[C@]1(P2C(=O)O[C@H]2C)CO1: barrier 118 kJ/mol, energy change -138 kJ/mol
- C=NC[C@]1(OC2=P[C@H](C)O2)CO1: barrier 134 kJ/mol, energy change -43 kJ/mol
- C[C@H]1O[C@@]2(CN=C[C@@]3(CO3)O2)P1: barrier 147 kJ/mol, energy change -93 kJ/mol
- C[C@H]1O[C@]2(CN=C[C@]3(CO3)O2)P1: barrier 150 kJ/mol, energy change -99 kJ/mol


**CCSC(C)C(N)(O)O**
- CCSC(C)C(=O)O.N: barrier 148 kJ/mol, energy change -6 kJ/mol
- CCSC(C)C(N)=O.O: barrier 154 kJ/mol, energy change -23 kJ/mol
- CCSC(C)C(=N)O.O: barrier 219 kJ/mol, energy change 39 kJ/mol
- CCSC(C)=C(O)O.N: barrier 274 kJ/mol, energy change 92 kJ/mol
- C=C.CC(S)C(N)(O)O: barrier 310 kJ/mol, energy change 100 kJ/mol